Easiest reactions found, calculated (electronic energies, gas phase; ±2 kJ/mol)

Reactions of C=CC(C=O)B(O)O
1. C=C/C=C\OB(O)O; energy change -88 kJ/mol, barrier 155 kJ/mol  ([1,3] shift of a group)
2. C=C/C(=C/O)B(O)O; energy change -7 kJ/mol, barrier 249 kJ/mol  ([1,3] hydrogen shift)